Substituent effects on [R]CC=O with ethanol (addition), computed (gas phase, no zero-point energy; relative to separate molecules; lowest routes found; machine-learned potential)

R = methoxycarbonyl: CCO.COC(=O)CC=O → CCOC(O)CC(=O)OC

barrier, eV
C#CCC=O.CCO → C#CCC(O)OCC: 1.25 ± 0.01
CC(=O)OCC=O.CCO → CCOC(O)COC(C)=O: 1.29 ± 0.02
CCO.O=CCS → CCOC(O)CS: 1.30 ± 0.02
CCO.O=CCC(F)F → CCOC(O)CC(F)F: 1.31 ± 0.03
CCO.O=CCB(O)O → CCOC(O)CB(O)O: 1.32 ± 0.03
CCO.COC(=O)CC=O → CCOC(O)CC(=O)OC: 1.33 ± 0.02
CCO.CS(=O)CC=O → CCOC(O)CS(C)=O: 1.34 ± 0.03
CC=O.CCO → CCOC(C)O: 1.36 ± 0.01
CCO.O=CCC=O → CCOC(O)CC=O: 1.40 ± 0.02
CC(C)CC=O.CCO → CCOC(O)CC(C)C: 1.43 ± 0.02